Loss of methanol, calculated reaction energy and barrier (gas phase, no zero-point energy; products apart, ions in contact; closed-shell steps only; from a machine-learned potential)

(reaction energy, barrier; kJ/mol)
CNC(O)SC>>CNC=S.CO  43 ± 2  331 ± 2
CCSCC(C)OC>>C=CCSCC.CO  79 ± 2  288 ± 2
COC(N)(Cl)CN(C)C>>CN(C)CC(=N)Cl.CO  72 ± 3  263 ± 3
C=CC/C(C)=C(\O)OC>>C=CCC(C)=C=O.CO  64 ± 2  187 ± 2
CC(OCO)C(C)(C)N>>CC(=O)C(C)(C)N.CO  36 ± 3  331 ± 3
CSBC(C)(S)CO>>CO.CSBC(C)=S  100 ± 2  303 ± 9
C[C@@H]1C=N[C@@H](CO)CO1>>CC1=CN=CCO1.CO  93 ± 3  326 ± 3
CO[C@@](C)(CO)[C@H](F)CCN>>CO.CO/C(C)=C(/F)CCN  110 ± 3  504 ± 3
CONC(CO)C(N)=S>>CO.N=C(CO)C(N)=S  -96 ± 3  232 ± 3
CO[C@@H](O)/N=C(\S)[C@@H]1NC1=S>>CO.O/C=N/C(=S)C1NC1=S  39 ± 3  65 ± 3
CC[C@@](C)(OC)[C@@H](C)Cl>>C=C(CC)C(C)Cl.CO  73 ± 3  278 ± 3
CCC[NH2+]COC>>C=[NH+]CCC.CO  37 ± 2  147 ± 2